Calculated reactions (electronic energies, gas phase; reactants and products apart; closed-shell steps only; from a machine-learned potential, ±0.6 kcal/mol)

reactant: C=CC[C:1]1(Cl)[CH2:2][C:3](=S)[O:4]1
product: C=CC[C:1](Cl)=[CH2:2].S=[C:3]=[O:4]
bonds: broken C1–O4, C2–C3
barrier: 37 kcal/mol
reaction energy: -14 kcal/mol

reactant: C=CC[C:1]1([Cl:2])C[C:3](=S)[O:4]1
product: C=CC[C:1](C[C:3](=S)[Cl:2])=[O:4]
bonds: broken C1–Cl2, C3–O4; formed Cl2–C3
barrier: 46 kcal/mol
reaction energy: -4 kcal/mol

reactant: C=CC[C:1]1(Cl)[CH2:2][C:3](=S)[O:4]1
product: C=CC[C:1](Cl)=[O:4].S=[C:3]=[CH2:2]
bonds: broken C1–C2, C3–O4
barrier: 50 kcal/mol
reaction energy: +16 kcal/mol

reactant: C1CC(C[CH:2]=[CH2:1])(C[OH:3])C1
product: C1CC2(C1)C[CH:2]([CH3:1])[O:3]C2
bonds: broken O3–H4; formed C1–H4, C2–O3
barrier: 56 kcal/mol
reaction energy: -12 kcal/mol

reactant: C1CC(C[CH:2]=[CH2:1])(C[OH:3])C1
product: C1CC2(C1)C[CH2:2][CH2:1][O:3]C2
bonds: broken O3–H4; formed C1–O3, C2–H4
barrier: 71 kcal/mol
reaction energy: -13 kcal/mol

reactant: C=CC[C:1]1([CH2:2][OH:3])CCC1
product: C=CC[CH:1]1CCC1.[CH2:2]=[O:3]
bonds: broken C1–C2, O3–H4; formed C1–H4
barrier: 93 kcal/mol
reaction energy: +22 kcal/mol

reactant: O[CH2:3]C1(C[CH:2]=[CH2:1])CCC1
product: O[C@H:3]1C2(CCC2)C[C@@H:2]1[CH3:1]
bonds: broken C3–H4; formed C1–H4, C2–C3
barrier: 97 kcal/mol
reaction energy: -1 kcal/mol

reactant: OCC1(C[CH:2]=[CH2:1])CC[CH2:3]1
product: OC[C@@]12CC[C@@H:3]1[CH2:1][CH2:2]C2
bonds: broken C3–H4; formed C1–C3, C2–H4
barrier: 102 kcal/mol
reaction energy: -18 kcal/mol

reactant: O[CH2:3]C1(C[CH:2]=[CH2:1])CCC1
product: O[CH:3]1C2(CCC2)C[CH2:2][CH2:1]1
bonds: broken C3–H4; formed C1–C3, C2–H4
barrier: 105 kcal/mol
reaction energy: -18 kcal/mol

reactant: FC1=[CH:3]C=[PH:4]=N1.FCCO[CH:2]=[CH2:1]
product: FCCO[C@H:2]([CH3:1])[C@H:3]1C=[P:4]N=C1F
bonds: broken P4–H5; formed C1–H5, C2–C3
barrier: 16 kcal/mol
reaction energy: -22 kcal/mol

reactant: FC1=C[CH:2]=[PH]=[N:3]1.FCCOC=[CH2:1]
product: FCCO/C=[CH:1]/[N:3]1P[CH2:2]C=C1F
bonds: broken C1–H4; formed C1–N3, H4–C2
barrier: 67 kcal/mol
reaction energy: 0 kcal/mol

reactant: C1SC1C(=[CH2:3])[OH:4].ON1C=C([C:2](O)=[O:1])O1
product: ON1C=C([C:2](O)([OH:1])[CH2:3]C(C2CS2)=[O:4])O1
bonds: broken O4–H5; formed O1–H5, C2–C3
barrier: 22 kcal/mol
reaction energy: -14 kcal/mol

reactant: C1SC1C(=[CH2:3])[OH:4].O=C(O)[C:1]1=[CH:2]N(O)O1
product: O=C(O)[C@H:1]1ON(O)[C@@H:2]1[CH2:3]C([C@H]1CS1)=[O:4]
bonds: broken O4–H5; formed C1–H5, C2–C3
barrier: 23 kcal/mol
reaction energy: -39 kcal/mol

reactant: OC(=[CH2:3])[CH:4]1CS1.ON1C=C([C:2](O)=[O:1])O1
product: O/C([CH2:3][C:2](O)(C1=CN(O)O1)[OH:1])=[C:4]1\CS1
bonds: broken C4–H5; formed O1–H5, C2–C3
barrier: 46 kcal/mol
reaction energy: +6 kcal/mol

reactant: CC(Br)[SH:1].ON=[C:3]=[NH:2]
product: CC(Br)[S:1]/[C:3](=N\O)[NH2:2]
bonds: broken S1–H4; formed S1–C3, H4–N2
barrier: 33 kcal/mol
reaction energy: -34 kcal/mol

reactant: FC/[CH:2]=N/C=[CH2:1]
product: FC[CH:2]1N=C[CH2:1]1
bonds: formed C1–C2
barrier: 39 kcal/mol
reaction energy: +5 kcal/mol

reactant: C=C/[N:1]=C/[CH2:2]F
product: C=C[NH:1]/C=[CH:2]/F
bonds: broken C2–H3; formed N1–H3
barrier: 67 kcal/mol
reaction energy: +5 kcal/mol

reactant: C=C/N=[CH:1]/[CH2:2][F:3]
product: C=CN=[C:1]=[CH2:2].[FH:3]
bonds: broken C1–H4, C2–F3; formed F3–H4
barrier: 79 kcal/mol
reaction energy: +17 kcal/mol